Computed reactions and barriers (gas phase, no zero-point energy; products apart; ±1.8 kJ/mol)

CC(=[S:1])[O:2][C:3]#N>>CC([S:1][C:3]#N)=[O:2]
broken O2–C3; formed S1–C3
activation energy 118 kJ/mol; reaction energy -92 kJ/mol

S=[C:2]([CH3:1])[O:3]C#[N:4]>>C(=[O:3])=[NH:4].S=[C:2]=[CH2:1]
broken C1–H5, C2–O3; formed N4–H5
activation energy 150 kJ/mol; reaction energy 2 kJ/mol

N#COC([CH3:1])=[S:2]>>N#COC(=[CH2:1])[SH:2]
broken C1–H3; formed S2–H3
activation energy 275 kJ/mol; reaction energy 55 kJ/mol